Loss of water, calculated reaction energy and barrier (gas phase, electronic energies; products apart; closed-shell steps only; from a machine-learned potential, ±3 kJ/mol)

(reaction energy, barrier; kJ/mol)
- CC[C@@H]1C(Cl)=CS[C@@]1(N)O → CCC1C(=N)SC=C1Cl.O: 30, 212
- OC1CCCC(Br)=N1 → BrC1=CCCC=N1.O: 85, 246
- COC(=S)OC(O)PC → COC(=S)O/C=P/C.O: 82, 276
- C[C@H]([C@H](C)O)[C@@H](O)Br → C=C[C@@H](C)[C@@H](O)Br.O: 63, 301
- C/N=C1/SCC(O)B1N → C/N=C1/SC=C[B-]1=[NH2+].O: 21, 304